CCCC(=O)Cl with 10 partners: lowest computed barriers found (gas phase, no zero-point energy; relative to separate molecules; products apart, ions in contact; from a machine-learned potential, ±2 kJ/mol)

| partner | products | barrier (kJ/mol) | reaction energy (kJ/mol) |
|---|---|---|---|
| hydroxylamine | CCCC(=O)NO.Cl | 22 | -43 |
| trimethylphosphine | CCCC(=O)[P+](C)(C)C.[Cl-] | 25 | -25 |
| hydrazine | CCCC(=O)NN.Cl | 32 | -63 |
| hydroxyborane | CCCC(Cl)OBO | 78 | -184 |
| hydrogen fluoride | CCCC(=O)F.Cl | 106 | -13 |
| furan | CCC[C@]1(Cl)O[C@@H]2C=C[C@H]1O2 | 134 | +57 |
| ammonia | CCCC(N)(O)Cl | 146 | -15 |
| 2-methoxybutadiene | C=CC(C)(OC)O/C(Cl)=C\CC | 159 | +27 |
| cyclopentadiene | CCCC(O)(Cl)C1C=CC=C1 | 164 | -25 |
| hydrogen cyanide | CC/C=C(/Cl)OC=N | 179 | +53 |